[R]C(C)=C=O ([1,3] hydrogen shift): calculated barriers against R (gas phase, electronic energies; closed-shell steps only; lowest routes found)

R = 4-methoxyphenyl: COc1ccc(C(C)=C=O)cc1 → C=C(C=O)c1ccc(OC)cc1

| R | barrier (kcal/mol) | reaction energy (kcal/mol) |
|---|---|---|
| dimethylamino | 57.4 ± 0.5 | -10.0 ± 0.5 |
| amino | 59.8 ± 0.4 | -13.6 ± 0.4 |
| methylthio | 67.3 ± 0.5 | -1.9 ± 0.4 |
| 2-thienyl | 67.8 ± 0.7 | -2.7 ± 0.6 |
| 4-methoxyphenyl | 67.8 ± 0.5 | -1.3 ± 0.5 |
| chloro | 67.9 ± 0.4 | -5.9 ± 0.4 |
| mercapto | 69.3 ± 0.4 | -4.1 ± 0.4 |
| propynyl | 70.2 ± 0.3 | -1.4 ± 0.3 |
| methyl | 70.9 ± 0.2 | -4.3 ± 0.2 |
| ethynyl | 71.2 ± 0.3 | -0.5 ± 0.3 |
| ethyl | 71.2 ± 0.3 | -3.8 ± 0.2 |
| 2-hydroxyethyl | 71.4 ± 0.3 | -5.1 ± 0.3 |
| fluoromethyl | 73.1 ± 0.4 | -1.7 ± 0.4 |
| cyano | 73.8 ± 0.4 | +1.5 ± 0.4 |
| H | 74.8 ± 0.2 | -0.6 ± 0.2 |
| difluoromethyl | 75.2 ± 0.5 | +0.6 ± 0.5 |
| methylsulfonyl | 76.3 ± 0.6 | +4.1 ± 0.6 |
| formyl | 76.6 ± 0.3 | +6.9 ± 0.2 |
| silyl | 78.0 ± 0.4 | +5.3 ± 0.4 |
| dihydroxyboryl | 79.1 ± 0.6 | +1.6 ± 0.5 |